Easiest reactions found, calculated (electronic energies, gas phase; reactants and products apart; closed-shell steps only; machine-learned potential)

**CC(=O)NC1=CCCC1N**
→ CC(=O)/N=C1\CCCC1N: barrier 321 ± 3 kJ/mol   reaction energy +31 ± 3 kJ/mol
→ C=C=O.NC1=CCCC1N: barrier 348 ± 3 kJ/mol   reaction energy +175 ± 3 kJ/mol
→ C=C=O.N=C1CCCC1N: barrier 351 ± 3 kJ/mol   reaction energy +167 ± 3 kJ/mol
→ C.NC1CCC=C1N=C=O: barrier 371 ± 3 kJ/mol   reaction energy +69 ± 3 kJ/mol
→ CC/C=C(\C=N)NC(C)=O: barrier 425 ± 3 kJ/mol   reaction energy +62 ± 3 kJ/mol

---

**BrCC1=NC1.CCN1OC(C)=C1C**
→ C=C1ON(CC)[C@]1(C)N1C[C@H]1CBr: barrier 129 ± 4 kJ/mol   reaction energy -127 ± 4 kJ/mol
→ CCN1OCC(CBr)=NC(C)=C1C: barrier 215 ± 9 kJ/mol   reaction energy -250 ± 4 kJ/mol

---

**CO/C=[O+]\[O-]**
→ COOC=O: barrier 110 ± 1 kJ/mol   reaction energy -179 ± 1 kJ/mol

---

**FC12C=NC=C1OC2**
→ FC1=CN=CC12CO2: barrier 70 ± 2 kJ/mol   reaction energy -84 ± 2 kJ/mol
→ C=C(F)/C=N\C=C=O: barrier 127 ± 2 kJ/mol   reaction energy -118 ± 2 kJ/mol
→ FC1N=CC2=C1CO2: barrier 223 ± 2 kJ/mol   reaction energy -2 ± 2 kJ/mol
→ FC12C=NC=C1CO2: barrier 235 ± 2 kJ/mol   reaction energy -38 ± 2 kJ/mol

---

**C/C(O)=C/C=N.FCCC#CCl**
→ CC1(O)C=CNC(CCF)=C1Cl: barrier 132 ± 4 kJ/mol   reaction energy -222 ± 4 kJ/mol
→ CC1(O)C=CNC(Cl)=C1CCF: barrier 140 ± 4 kJ/mol   reaction energy -210 ± 4 kJ/mol
→ CC(=O)[C@H]1C(Cl)=C(CCF)[C@H]1N: barrier 158 ± 4 kJ/mol   reaction energy -147 ± 4 kJ/mol
→ C=C(O)C(C=N)/C(=C/Cl)CCF: barrier 160 ± 4 kJ/mol   reaction energy -122 ± 4 kJ/mol
→ CC(=O)C(C=N)/C(=C/Cl)CCF: barrier 172 ± 4 kJ/mol   reaction energy -168 ± 4 kJ/mol
→ C[C@](O)(/C=C\N)[C@@H](F)CC#CCl: barrier 242 ± 4 kJ/mol   reaction energy -34 ± 4 kJ/mol

---

**FC1=CCCC1**
→ FC1=CCC=C1.[H][H]: barrier 276 ± 2 kJ/mol   reaction energy +134 ± 2 kJ/mol
→ F[C@@H]1[C@@H]2CC[C@H]12: barrier 360 ± 9 kJ/mol   reaction energy +128 ± 2 kJ/mol
→ C1=CCCC=1.F: barrier 468 ± 2 kJ/mol   reaction energy +335 ± 2 kJ/mol
→ FCC1=CCC1: barrier 496 ± 2 kJ/mol   reaction energy +108 ± 2 kJ/mol